Isomers, calculated energies in kcal/mol (gas phase, no zero-point energy; best shapes found; machine-learned potential, ±0.6 kcal/mol)

isomer,energy
N=C1C=CC(=C=S)C1,0.0
C=C=C1C=CC(=N)S1,5.6
C[C@]12C(=S)[C@@H]1[C@H]2C#N,25.6
C=C1C(=S)C1C=C=N,56.3